Calculated relative energies of isomers, eV (electronic energies, gas phase; best shapes found; from a machine-learned potential)

| isomer | energy |
|---|---|
| C/C(=C/Cl)CC=N | 0.00 |
| C=C(C)C(Cl)C=N | 0.07 ± 0.02 |
| C=C(CCl)CC=N | 0.11 ± 0.02 |
| C=C1C[C@H](N)[C@H]1Cl | 0.39 ± 0.02 |

| isomer | energy |
|---|---|
| ClC1CC=CNC1 | 0.00 |
| C=C(Cl)CCC=N | 0.62 ± 0.02 |
| C=N/C=C\CCCl | 0.84 ± 0.02 |
| C=CCN/C=C/Cl | 1.15 ± 0.02 |
| Cl[C-]1CC=C[NH2+]C1 | 3.19 ± 0.02 |

| isomer | energy |
|---|---|
| C[C@]12C[C@H]1CNC2=O | 0.00 |
| C[C@]12[C@@H]3CO[C@H]1N2C3 | 2.20 ± 0.09 |
| C[C@H]1C2=NC[C@H]1CO2 | 4.26 ± 0.09 |
| CC1=C2NCC1CO2 | 4.59 ± 0.09 |

| isomer | energy |
|---|---|
| NC(=O)C(=O)C(F)S | 0.00 |
| NC(=O)/C(O)=C(\F)S | 0.16 ± 0.02 |
| N=C(O)C(=O)C(F)S | 0.59 ± 0.02 |
| N=C1O[C@]1(O)[C@@H](F)S | 1.90 ± 0.02 |

| isomer | energy |
|---|---|
| C/C(N=N)=C(/F)N([SiH3])CO | 0.00 |
| CC1=NNC1(F)N([SiH3])CO | 0.02 ± 0.03 |
| C/C(=N\N)[C-](F)[N+](=[SiH2])CO | 1.01 ± 0.03 |

| isomer | energy |
|---|---|
| CS[C@H]1C[C@@H](C)CCO1 | 0.00 |
| C=C(C)CCCSCO | 0.56 ± 0.03 |
| C=C(C)CCOCSC | 0.92 ± 0.03 |